Calculated start, saddle point and product (electronic energies, gas phase; ±0.3 kcal/mol)

C[C@@H]1C[C@@H]1[CH+]CCO → [CH2+][C@H]1[C@@H](C)[C@@H]1CCO ([1,3] shift of a group)

21
reactant, positions in Å
C 0.32 0.77 -0.29
C 0.11 0.04 0.83
C -0.88 0.52 1.95
C -1.58 -0.32 1.03
C -2.61 0.17 0.07
C 1.41 0.56 -1.27
C 2.35 -0.60 -0.98
O 1.56 -1.77 -0.94
H -0.35 1.59 -0.50
H 0.72 -0.82 1.06
H -1.09 1.58 1.93
H -0.57 0.12 2.90
H -1.55 -1.39 1.21
H -3.58 -0.05 0.52
H -2.56 -0.37 -0.88
H -2.56 1.24 -0.10
H 1.96 1.50 -1.35
H 0.93 0.42 -2.25
H 3.10 -0.64 -1.77
H 2.87 -0.44 -0.03
H 2.13 -2.54 -1.04

21
transition state, 11.1 kcal/mol above the reactant
C 0.31 0.87 -0.18
C 0.55 0.86 1.26
C -0.58 1.06 2.02
C -0.69 -0.07 0.52
C -2.16 0.04 0.15
C 1.37 0.35 -1.14
C 1.58 -1.15 -1.08
O 0.34 -1.77 -1.41
H -0.23 1.74 -0.54
H 1.34 0.24 1.66
H -1.34 1.78 1.73
H -0.64 0.66 3.02
H -0.36 -1.08 0.71
H -2.80 -0.38 0.92
H -2.26 -0.56 -0.76
H -2.46 1.06 -0.07
H 2.31 0.86 -0.95
H 1.06 0.60 -2.15
H 2.36 -1.43 -1.79
H 1.91 -1.47 -0.08
H 0.51 -2.66 -1.73

21
product, 6.1 kcal/mol relative to the reactant
C 0.08 0.69 -0.33
C 0.23 0.57 1.25
C -0.41 1.39 2.10
C -0.90 -0.24 0.09
C -2.35 0.03 0.16
C 1.36 0.30 -1.07
C 1.76 -1.15 -0.97
O 0.71 -1.93 -1.52
H -0.30 1.67 -0.59
H 1.02 -0.09 1.58
H -1.24 2.01 1.78
H -0.12 1.45 3.14
H -0.58 -1.28 0.20
H -2.82 -0.43 1.02
H -2.77 -0.45 -0.73
H -2.59 1.09 0.10
H 2.17 0.94 -0.73
H 1.17 0.54 -2.12
H 2.68 -1.28 -1.54
H 1.97 -1.45 0.06
H 1.04 -2.80 -1.77

Changing bonds at start, saddle and product (Å; atoms numbered as listed): C3–C4 1.43, 1.88, 2.63; C1–C4 2.56, 1.54, 1.42


C/C=C\C1CCC1 → C=C/C=C/CCC

19
reactant, positions in Å
C -0.25 0.28 2.84
C 0.20 -0.87 2.00
C 0.28 -0.92 0.67
C -0.06 0.15 -0.31
C 1.00 0.52 -1.38
C -0.15 0.69 -2.39
C -1.02 -0.19 -1.48
H 0.53 0.57 3.55
H -1.12 0.01 3.43
H -0.50 1.16 2.25
H 0.49 -1.76 2.55
H 0.62 -1.85 0.22
H -0.40 1.06 0.19
H 1.65 1.37 -1.18
H 1.61 -0.35 -1.62
H 0.02 0.36 -3.42
H -0.51 1.72 -2.41
H -0.93 -1.25 -1.74
H -2.07 0.05 -1.36

19
transition state, 62.2 kcal/mol above the reactant
C -0.88 -0.09 2.03
C 0.18 -1.03 1.89
C 1.10 -0.86 0.86
C 0.98 0.28 0.08
C 1.17 0.39 -1.40
C -0.23 0.91 -1.74
C -1.14 0.17 -0.76
H -0.61 0.96 2.15
H -1.69 -0.38 2.68
H -1.16 0.07 0.76
H 0.08 -2.02 2.33
H 1.65 -1.71 0.49
H 0.70 1.21 0.56
H 1.98 1.05 -1.71
H 1.34 -0.60 -1.83
H -0.53 0.79 -2.78
H -0.26 1.98 -1.52
H -1.14 -0.91 -0.92
H -2.16 0.55 -0.75

19
product, -4.9 kcal/mol relative to the reactant
C -0.27 -0.08 3.15
C 0.44 -0.97 2.45
C 0.67 -0.92 1.00
C 0.78 0.21 0.29
C 0.98 0.27 -1.19
C -0.19 0.96 -1.91
C -1.49 0.18 -1.79
H -0.76 0.76 2.66
H -0.38 -0.17 4.22
H -1.78 0.05 -0.75
H 0.86 -1.82 2.97
H 0.78 -1.87 0.49
H 0.71 1.17 0.81
H 1.90 0.82 -1.41
H 1.11 -0.74 -1.58
H 0.07 1.08 -2.96
H -0.32 1.96 -1.50
H -1.38 -0.82 -2.22
H -2.30 0.68 -2.31

Changing bonds at start, saddle and product (Å; atoms numbered as listed): C1–H10 1.09, 1.32, 4.18; C4–C7 1.55, 2.28, 3.08; C7–H10 4.00, 1.52, 1.09


[BH3-][N+](=C)CN(C)C → BN(C)CN(C)C ([1,3] hydrogen shift)

20
reactant, positions in Å
C -0.78 1.36 -1.29
N -0.01 0.34 -1.33
C 0.58 -0.18 -0.09
N -0.07 0.28 1.11
C -1.25 -0.51 1.40
C 0.85 0.29 2.24
H -1.17 1.72 -2.23
H -1.02 1.82 -0.34
H 1.62 0.13 -0.10
H 0.56 -1.27 -0.20
H -1.92 -0.51 0.55
H -1.78 -0.07 2.25
H -1.00 -1.55 1.65
H 1.71 0.92 2.01
H 1.21 -0.72 2.49
H 0.34 0.70 3.11
B 0.40 -0.43 -2.65
H 1.61 -0.51 -2.60
H -0.01 0.21 -3.58
H -0.11 -1.52 -2.55

20
transition state, 30.2 kcal/mol above the reactant
C -0.14 1.36 -1.45
N -0.30 0.10 -1.21
C 0.39 -0.37 -0.01
N -0.26 0.17 1.17
C -1.59 -0.40 1.33
C 0.55 -0.09 2.35
H -0.69 1.81 -2.26
H 0.45 2.01 -0.80
H 1.43 -0.04 -0.01
H 0.38 -1.47 -0.03
H -2.19 -0.22 0.44
H -2.08 0.06 2.19
H -1.55 -1.49 1.51
H 1.53 0.37 2.23
H 0.69 -1.16 2.54
H 0.06 0.35 3.22
B 0.61 -0.10 -2.68
H 1.34 0.88 -2.82
H -0.16 -0.26 -3.57
H 1.32 -1.00 -2.31

20
product, -29.9 kcal/mol relative to the reactant
C -0.13 1.56 -1.58
N 0.01 0.13 -1.38
C 0.74 -0.22 -0.18
N 0.04 0.20 1.02
C -1.14 -0.62 1.24
C 0.93 0.12 2.17
H -0.68 1.74 -2.50
H -0.66 2.01 -0.74
H 1.71 0.29 -0.19
H 0.91 -1.31 -0.19
H -1.80 -0.56 0.38
H -1.68 -0.25 2.12
H -0.89 -1.68 1.41
H 1.79 0.77 2.01
H 1.29 -0.90 2.35
H 0.40 0.45 3.06
B -0.49 -0.83 -2.26
H 0.85 2.03 -1.66
H -1.07 -0.46 -3.23
H -0.34 -1.98 -2.00

Bond lengths, start to saddle to product (Å; atoms in order): B17–H18 1.21, 1.23, 3.21; C1–H18 3.30, 2.07, 1.09